Calculated reaction energies (gas phase, no zero-point energy; reactants and products apart; closed-shell steps only)

reactant: C1O[CH:4]([F:3])O1.C[C:1](Cl)=[C:2]=CO
product: C[C:1](Cl)(/[C:2](=C/O)[F:3])[CH:4]1OCO1
bonds: broken F3–C4; formed C1–C4, C2–F3
reaction energy: -26.8 ± 0.8 kcal/mol

reactant: CC(C)(C)[C:2]#[CH:1].SCC(S)N[OH:3]
product: CC(C)(C)[C:2](=[CH2:1])[O:3]NC(S)CS
bonds: broken O3–H4; formed C1–H4, C2–O3
reaction energy: -32.2 ± 0.8 kcal/mol

reactant: CC(C)(C)[C:2]#[CH:1].ONC(CS)[SH:3]
product: CC(C)(C)[C:2](=[CH2:1])[S:3]C(CS)NO
bonds: broken S3–H4; formed C1–H4, C2–S3
reaction energy: -32.6 ± 0.8 kcal/mol

reactant: CC(C)(C)[C:2]#[CH:1].O[NH:3]C(S)CS
product: CC(C)(C)/[CH:2]=[CH:1]/[N:3](O)C(S)CS
bonds: broken N3–H4; formed C1–N3, C2–H4
reaction energy: -34.0 ± 0.8 kcal/mol

reactant: C/C(=C(\Cl)C(F)=[CH2:1])[CH2:2]O
product: CC(/C(Cl)=C(/F)[CH3:1])=[CH:2]\O
bonds: broken C2–H3; formed C1–H3
reaction energy: -6.0 ± 0.6 kcal/mol

reactant: C/C(=C(\Cl)C(F)=[CH2:1])[CH2:2]O
product: CC(/C(Cl)=C(/F)[CH3:1])=[CH:2]/O
bonds: broken C2–H3; formed C1–H3
reaction energy: -7.9 ± 0.6 kcal/mol

reactant: C/C(C[OH:3])=C(\Cl)[C:2](F)=[CH2:1]
product: CC1=C(Cl)[C:2](F)([CH3:1])[O:3]C1
bonds: broken O3–H4; formed C1–H4, C2–O3
reaction energy: -24.2 ± 0.6 kcal/mol

reactant: C/C(=C(\Cl)C(F)=[CH2:1])[CH2:2][OH:3]
product: CC(/C(Cl)=C(/F)[CH2:1][OH:3])=[CH2:2]
bonds: broken C2–O3; formed C1–O3
reaction energy: 1.3 ± 0.6 kcal/mol

reactant: C=C(F)/[C:1](Cl)=[C:2](/C)C[OH:3]
product: C=C(F)[C@@H:1](Cl)[C@@:2]1(C)C[O:3]1
bonds: broken O3–H4; formed C1–H4, C2–O3
reaction energy: 9.6 ± 0.6 kcal/mol

reactant: CC(C)CC(=[CH2:1])[O:2][CH2:3][OH:4]
product: CC(C)CC([CH3:1])=[O:2].[CH2:3]=[O:4]
bonds: broken O2–C3, O4–H5; formed C1–H5
reaction energy: 4.2 ± 0.4 kcal/mol

reactant: C[CH:3]([CH2:2]C(OCO)=[CH2:1])[CH3:4]
product: C[CH:3]=[CH2:4].OCOC([CH3:1])=[CH2:2]
bonds: broken C2–C3, C4–H5; formed C1–H5
reaction energy: 24.6 ± 0.4 kcal/mol

reactant: C=[C:1](CC(C)C)[O:2][CH2:3]O
product: C=[CH:1]CC(C)C.O[CH:3]=[O:2]
bonds: broken C1–O2, C3–H4; formed C1–H4
reaction energy: -4.7 ± 0.4 kcal/mol